Computed reactions, easiest found (gas phase, no zero-point energy; relative to separate molecules; products apart, ions in contact; closed-shell steps only)

{
 "reactant": "C#C/N=N/CC.Sc1ccco1",
 "reactions_kcal_mol": [
  {
   "product": "C=C=[N+]=NCC.[S-]c1ccco1",
   "reaction_energy": 11.7,
   "barrier": 26.1,
   "error": 2.2,
   "type": "hydrogen transfer between molecules"
  },
  {
   "product": "CCN1N=C=C[C@H]2C=C(S)O[C@H]21",
   "reaction_energy": -10.9,
   "barrier": 30.1,
   "error": 0.8,
   "type": "[4+2] cycloaddition"
  },
  {
   "product": "CCN1N=C=C[C@H]2C=CO[C@]21S",
   "reaction_energy": -9.0,
   "barrier": 31.3,
   "error": 0.9,
   "type": "[4+2] cycloaddition"
  },
  {
   "product": "C#CN(/N=C/C)C1C=C(S)OC1",
   "reaction_energy": -11.6,
   "barrier": 36.1,
   "error": 0.8,
   "type": "addition"
  }
 ]
}
{
 "reactant": "C=C(F)N=O.NCN1CC1Cl",
 "reactions_kcal_mol": [
  {
   "product": "N[C@H](C/C(F)=N\\O)N1C[C@@H]1Cl",
   "reaction_energy": -44.5,
   "barrier": 27.5,
   "error": 0.8,
   "type": "addition"
  },
  {
   "product": "C/C(F)=N\\O[C@H](N)N1C[C@@H]1Cl",
   "reaction_energy": -44.4,
   "barrier": 35.1,
   "error": 2.1,
   "type": "addition"
  },
  {
   "product": "NCN1CC1(Cl)C/C(F)=N\\O",
   "reaction_energy": -43.7,
   "barrier": 41.2,
   "error": 0.8,
   "type": "addition"
  }
 ]
}
{
 "reactant": "C=CO/N=C/Cl",
 "reactions_kcal_mol": [
  {
   "product": "CC=O.N#CCl",
   "reaction_energy": -30.5,
   "barrier": 31.1,
   "error": 0.4,
   "type": "loss of acetaldehyde"
  },
  {
   "product": "C#C.O=NCCl",
   "reaction_energy": 45.7,
   "barrier": 77.3,
   "error": 0.5,
   "type": "loss of acetylene"
  }
 ]
}
{
 "reactant": "CC[C@H](O)[C@@H](O)C=S",
 "reactions_kcal_mol": [
  {
   "product": "CC[C@@H]1O[C@@H](S)[C@@H]1O",
   "reaction_energy": 10.8,
   "barrier": 46.3,
   "error": 0.6
  },
  {
   "product": "CCC(O)/C(O)=C\\S",
   "reaction_energy": -2.0,
   "barrier": 60.5,
   "error": 0.6,
   "type": "[1,3] hydrogen shift"
  },
  {
   "product": "C/C=C/C(O)C=S.O",
   "reaction_energy": 13.7,
   "barrier": 76.4,
   "error": 0.6,
   "type": "loss of water"
  },
  {
   "product": "CCC(O)C=C=S.O",
   "reaction_energy": 15.7,
   "barrier": 81.8,
   "error": 0.6,
   "type": "loss of water"
  },
  {
   "product": "CC.O=CC(O)C=S",
   "reaction_energy": 16.3,
   "barrier": 88.1,
   "error": 0.6,
   "type": "loss of ethane"
  }
 ]
}
{
 "reactant": "C=C(CO)COC#CO",
 "reactions_kcal_mol": [
  {
   "product": "C=C(CO)CC(O)=C=O",
   "reaction_energy": -42.5,
   "barrier": 16.8,
   "error": 0.4,
   "type": "[3,3] sigmatropic shift"
  },
  {
   "product": "C=C1CO[C]C(O)OC1",
   "reaction_energy": 0.1,
   "barrier": 50.9,
   "error": 0.4
  },
  {
   "product": "C=C(/C=[O+]\\[C-]=C\\O)CO",
   "reaction_energy": 19.9,
   "barrier": 52.7,
   "error": 0.4,
   "type": "[1,4] hydrogen shift"
  },
  {
   "product": "CC1(COC#CO)CO1",
   "reaction_energy": 7.0,
   "barrier": 70.1,
   "error": 0.4
  }
 ]
}
{
 "reactant": "C=C(C)N([SiH3])/N=C/F",
 "reactions_kcal_mol": [
  {
   "product": "CC1=[N+]([SiH3])[N-]C(F)C1",
   "reaction_energy": -3.0,
   "barrier": 43.2,
   "error": 0.6,
   "type": "ring closure (ring of 5)"
  },
  {
   "product": "CC(C)=N[SiH3].N#CF",
   "reaction_energy": 0.3,
   "barrier": 46.7,
   "error": 0.6
  },
  {
   "product": "C=C(C)[NH+]([SiH3])/N=[C-]/F",
   "reaction_energy": 47.6,
   "barrier": 54.6,
   "error": 0.6,
   "type": "[1,3] hydrogen shift"
  },
  {
   "product": "CC(C)=[N+]([SiH2-])/N=C/F",
   "reaction_energy": 21.8,
   "barrier": 59.1,
   "error": 0.6,
   "type": "[1,4] hydrogen shift"
  },
  {
   "product": "C=C(C)N1[SiH2]N1CF",
   "reaction_energy": 3.7,
   "barrier": 63.0,
   "error": 0.6
  },
  {
   "product": "C#CC.FC/N=N/[SiH3]",
   "reaction_energy": 46.7,
   "barrier": 78.6,
   "error": 0.6
  }
 ]
}
{
 "reactant": "CC(=O)C(N)F.F[C@]12NC[C@H]1O2",
 "reactions_kcal_mol": [
  {
   "product": "C[C@](O)([C@H](N)F)N1C[C@H]2O[C@]21F",
   "reaction_energy": -7.6,
   "barrier": 34.5,
   "error": 0.8,
   "type": "addition"
  },
  {
   "product": "C.N[C@H](F)C(=O)N1C[C@H]2O[C@]21F",
   "reaction_energy": -6.8,
   "barrier": 74.1,
   "error": 0.8
  }
 ]
}
{
 "reactant": "CC#C[C@H]1CC[C@@H](N)C1",
 "reactions_kcal_mol": [
  {
   "product": "CC#CC1C=CCC1.N",
   "reaction_energy": 14.3,
   "barrier": 70.9,
   "error": 0.6,
   "type": "loss of ammonia"
  },
  {
   "product": "C/C=C1\\N[C@@H]2CC[C@H]1C2",
   "reaction_energy": -22.9,
   "barrier": 81.9,
   "error": 2.1
  },
  {
   "product": "C=C=C=CCC(N)CC",
   "reaction_energy": 25.5,
   "barrier": 90.4,
   "error": 2.1
  },
  {
   "product": "C=C=C=CCCC(C)N",
   "reaction_energy": 25.2,
   "barrier": 99.2,
   "error": 2.1
  },
  {
   "product": "CC#CC(C)CCC=N",
   "reaction_energy": 9.0,
   "barrier": 99.6,
   "error": 0.6
  },
  {
   "product": "C#CC.NC1CC=CC1",
   "reaction_energy": 25.3,
   "barrier": 109.9,
   "error": 0.7
  }
 ]
}
{
 "reactant": "CCC(C)(ON)/C(C)=N\\C",
 "reactions_kcal_mol": [
  {
   "product": "C.C=N/C(C)=C(\\CC)ON",
   "reaction_energy": 19.7,
   "barrier": 86.9,
   "error": 0.7,
   "type": "loss of methane"
  }
 ]
}
{
 "reactant": "FC#CC1CCO1",
 "reactions_kcal_mol": [
  {
   "product": "FC1=C=CCCO1",
   "reaction_energy": -19.5,
   "barrier": 47.8,
   "error": 0.5,
   "type": "[1,3] shift of a group"
  },
  {
   "product": "O=CCC=C=CF",
   "reaction_energy": -34.8,
   "barrier": 54.2,
   "error": 0.6
  },
  {
   "product": "C=CC#CF.C=O",
   "reaction_energy": 7.4,
   "barrier": 55.6,
   "error": 2.1,
   "type": "retro-[2+2] cycloaddition"
  },
  {
   "product": "C=C.O=CC#CF",
   "reaction_energy": 7.3,
   "barrier": 64.9,
   "error": 0.5,
   "type": "retro-[2+2] cycloaddition"
  }
 ]
}
{
 "reactant": "CCCC(C#N)(CCO)ON",
 "reactions_kcal_mol": [
  {
   "product": "CCCC1(ON)CCOC1=N",
   "reaction_energy": -7.3,
   "barrier": 63.9,
   "error": 0.8
  },
  {
   "product": "C=CC(C#N)(CCC)ON.O",
   "reaction_energy": 12.4,
   "barrier": 66.5,
   "error": 0.8,
   "type": "loss of water"
  },
  {
   "product": "C=CC.N=C=C(CCO)ON",
   "reaction_energy": 56.0,
   "barrier": 71.2,
   "error": 0.8,
   "type": "loss of propene"
  },
  {
   "product": "N=C1CCCC1(CCO)ON",
   "reaction_energy": -2.2,
   "barrier": 95.2,
   "error": 0.8
  }
 ]
}
{
 "reactant": "C#CCC(N)Br.NC1=C(CS)C1",
 "reactions_kcal_mol": [
  {
   "product": "C=C(C[C@H](N)Br)[C@]1(CS)CC1=N",
   "reaction_energy": -49.4,
   "barrier": 35.9,
   "error": 0.9,
   "type": "addition"
  }
 ]
}